[1,6] hydrogen shift, calculated reaction energy and barrier (gas phase, electronic energies; closed-shell steps only)

reaction energy, barrier in kJ/mol
C#CC1=C(C(=O)O)NC1>>C=C=C1C[NH+]=C1C(=O)[O-]  +70 ± 3  194 ± 3
NC(=O)/C=C/C=[OH+]>>[NH2+]=C(O)/C=C/C=O  -42 ± 2  116 ± 2
CS(=O)(=O)/C=C/C=[OH+]>>CS(=O)(=[OH+])/C=C/C=O  -17 ± 2  97 ± 2
C#CC(=C=N)C(C)=C=N>>C#C/C([C]N)=C(\C)C#N  -8 ± 3  107 ± 3
N#CC/C=C/C=[OH+]>>[NH+]#CC/C=C/[C]O  +250 ± 2  309 ± 2
CC(=O)/C=C/C=[OH+]>>CC(=[OH+])/C=C/C=O  -10 ± 1  145 ± 1
OB(O)/C=C/C=[OH+]>>O=C/C=C/B(O)[OH2+]  +91 ± 2  166 ± 2
[OH+]=C/C=C/C1CO1>>O=C/C=C/C1C[OH+]1  +55 ± 1  159 ± 1
NC(F)C(=O)N=C=CO>>NC(F)C(O)=[N+]=C=C[O-]  +72 ± 3  122 ± 9
O=[N+]([O-])/C=C/C=[OH+]>>O=C/C=C/[N+](=O)O  -1 ± 2  168 ± 2
CC(=[OH+])CC/C=N\O>>CC(=O)CC/C=[NH+]\O  -42 ± 2  111 ± 2
CC(=C=C=C[SiH3])N(C)O>>C/C(C#CC[SiH3])=[N+](\C)[O-]  -35 ± 3  136 ± 3